Computed reactions and their energies (gas phase, no zero-point energy; products apart; closed-shell steps only; ±0.7 kcal/mol)

CN/C(C(C)=C=S)=C(\C)F
* C/N=C(\C(C)=C=S)C(C)F, reaction energy -4.8 kcal/mol
* CC#CS.CN=C=C(C)F, reaction energy +48.4 kcal/mol
* C=C=C(NC)C(C)=C=S.F, reaction energy +24.0 kcal/mol